Calculated reaction energies (gas phase, no zero-point energy; reactants and products apart; from a machine-learned potential, ±0.6 kcal/mol)

C1O[CH:2]([Br:1])N=[CH:3]1.FC1(F)C[C:5]1=[O:4] → FC1(F)C[C@:5]1([Br:1])[O:4][C@H:3]1CO[CH:2]=N1 (two become one): broken Br1–C2; formed Br1–C5, C3–O4; energy change -30.7 kcal/mol

Br[CH:1]1N=[CH:2]CO1.FC1(F)C[C:4]1=[O:3] → FC1(F)C[C@@H:4]1[O:3][C@@H:2]1CO[C:1](Br)=N1 (addition): broken C1–H5; formed C2–O3, H5–C4; energy change -29.2 kcal/mol

Br[CH:1]1N=[CH:2]CO1.FC1(F)C[C:4]1=[O:3] → FC1(F)C[C@@:4]1([C@@H:2]1CO[C:1](Br)=N1)[OH:3] (addition): broken C1–H5; formed C2–C4, H5–O3; energy change -38.6 kcal/mol


CNCC(C)[NH2:3].O=NC(O)[C:2]#[N:1] → CNC[C@@H](C)[NH:3][C:2]([C@H](O)N=O)=[NH:1] (addition): broken N3–H4; formed N1–H4, C2–N3; energy change -24.2 kcal/mol


O=C1CSC(=[S:1])[NH:2]1 → O=C1CSC([SH:1])=[N:2]1 ([1,3] hydrogen shift): broken N2–H3; formed S1–H3; energy change 13.9 kcal/mol

S=C1SCC(=[O:1])[NH:2]1 → S=C1SCC([OH:1])=[N:2]1 ([1,3] hydrogen shift): broken N2–H3; formed O1–H3; energy change 14.8 kcal/mol

S=C1NC(=[O:1])[CH2:2]S1 → S=c1[nH]c([OH:1])[cH:2]s1 ([1,3] hydrogen shift): broken C2–H3; formed O1–H3; energy change 16.3 kcal/mol

O=[C:1]1[CH2:2]SC(=S)[NH:3]1 → O=[C:1]=[N:3]C(=S)S[CH3:2] (rearrangement): broken C1–C2, N3–H4; formed C2–H4; energy change 18.3 kcal/mol


OC(C([NH2:1])=[O:2])C1CC1 → OC(C(=[NH:1])[OH:2])C1CC1 ([1,3] hydrogen shift): broken N1–H3; formed O2–H3; energy change 13.3 kcal/mol

N[C:1](=O)[CH:2]([OH:3])[CH:4]1C[CH2:5]1 → N[C:1](=O)[CH:4](C[CH3:5])[CH:2]=[O:3] (rearrangement): broken C1–C2, O3–H6, C4–C5; formed C1–C4, C5–H6; energy change -13.9 kcal/mol

NC(=[O:1])[CH:2](O)C1CC1 → N/C([OH:1])=[C:2](\O)C1CC1 ([1,3] hydrogen shift): broken C2–H3; formed O1–H3; energy change 26.1 kcal/mol

O=[C:2]([NH2:1])[CH:3](O)C1CC1 → O=[C:2]=[NH:1].O[CH2:3]C1CC1 (loss of isocyanic acid): broken N1–H4, C2–C3; formed C3–H4; energy change 20.2 kcal/mol

NC(=[O:1])[CH:2](O)[CH:3]1C[CH2:4]1 → C1[CH:3]=[CH:4]1.N/C([OH:1])=[CH:2]/O (fragmentation): broken C2–C3, C4–H5; formed O1–H5; energy change 79.4 kcal/mol


CNC1=CCN[CH2:1][BH:2]1 → CNC1=CC[NH+]=[CH:1][BH2-:2]1 ([1,2] hydrogen shift): broken C1–H3; formed B2–H3; energy change 4.5 kcal/mol

CN[C:1]1=[CH:2]CNC[BH:3]1 → C/[NH+]=[CH:1]/[B-:3]1=[CH:2]CNC1 (rearrangement): broken C1–C2, B3–H4; formed C1–H4, C2–B3; energy change 15.8 kcal/mol

CNC1=[CH:1]C[NH:2]C[BH:3]1 → C/[NH+]=C1/[CH2:1]C[N:2]2C[BH-:3]12 (rearrangement): broken N2–H4; formed C1–H4, N2–B3; energy change 4.8 kcal/mol

C[NH:1]C1=[CH:2]CNCB1 → C/[N:1]=C1\BCNC[CH2:2]1 ([1,3] hydrogen shift): broken N1–H3; formed C2–H3; energy change 5.1 kcal/mol

C[NH:1]C1=CC[NH:2]C[BH:3]1 → C[N:1]1C2=CC[NH2+:2]C[BH-:3]21 (rearrangement): broken N1–H4; formed N1–B3, N2–H4; energy change 40.5 kcal/mol


C[N:1]1[C@:2](O)([Cl:3])[C@@:4]12C[CH2:6][BH:5]2 → C/[N:1]=[C:2](\O)[C:4]1([BH:5][Cl:3])C[CH2:6]1 (rearrangement): broken N1–C4, C2–Cl3, B5–C6; formed Cl3–B5, C4–C6; energy change -57.0 kcal/mol

C[N:1]1[C@:2](O)(Cl)[C@@:3]12CC[BH:4]2 → C[N:1]1/[C:3](=[C:2](/O)Cl)CC[BH:4]1 (rearrangement): broken N1–C2, C3–B4; formed N1–B4; energy change -64.7 kcal/mol

CN1[C@:1](O)(Cl)[C@:2]12BCC2 → C/[N+](=[C:1](/O)Cl)[C:2]1=[BH-]CC1 (ring opening): broken C1–C2; energy change -1.6 kcal/mol

CN1[C@](O)(Cl)[C@:1]12[BH:2][CH2:3][CH2:4]2 → C[N+]1=[C:1]([BH2-:2][CH:3]=[CH2:4])C1(O)Cl (rearrangement): broken C1–C4, C3–H5; formed B2–H5; energy change 21.3 kcal/mol